Calculated barriers (gas phase, electronic energies; relative to separate molecules; closed-shell steps only; from a machine-learned potential)

**C[C@H]1[C@H](S)C[C@H]1Br**
1. Br.C[C@@H]1C=C[C@H]1S; barrier 59 ± 1 kcal/mol  (loss of hydrogen bromide)
2. C[C@@H](Br)[C@@H](C)C=S; barrier 64 ± 2 kcal/mol
3. C[C@@]1(Br)CC[C@H]1S; barrier 64 ± 1 kcal/mol
4. CCC(Br)CC=S; barrier 69 ± 1 kcal/mol
5. C[C@@H]1C[C@H](Br)[C@H]1S; barrier 73 ± 1 kcal/mol
6. CC1=CCC1Br.S; barrier 74 ± 1 kcal/mol  (loss of hydrogen sulfide)
7. Br.CC1=CCC1S; barrier 75 ± 2 kcal/mol  (loss of hydrogen bromide)
**C=C=C(N)CN(CS)NC**
1. C=C=C(N)C[NH+](C[S-])NC; barrier 32 ± 1 kcal/mol  ([1,3] hydrogen shift)
2. C=CC1(N)CNN(CS)C1; barrier 57 ± 2 kcal/mol
3. C=C=C(N)/C=N/CS.CN; barrier 67 ± 1 kcal/mol  (loss of methylamine)
4. C=C=C(N)CNCS.C=N; barrier 71 ± 1 kcal/mol
**N#CN1CC1N.O=CC(=O)S**
1. N#CN1CC1N.O=C1SC1O; barrier 29 ± 1 kcal/mol
2. N=C(OC(S)=C=O)N1CC1N; barrier 49 ± 1 kcal/mol  (addition)
**CO[C@H]1S[C@@H]2CO[C@@H]21**
1. C=CSC(C=O)OC; barrier 58 ± 1 kcal/mol
2. C1=COC1.COC=S; barrier 66 ± 2 kcal/mol  (retro-[2+2] cycloaddition)
3. COC1=CC(CO)S1; barrier 71 ± 1 kcal/mol
4. CO[C@H]1S[C@H]2C[C@@H]1O2; barrier 77 ± 1 kcal/mol
**[BH3-]O[N+](=O)/C=C/CO**
1. BO/[N+]([O-])=C\CCO; barrier 18 ± 1 kcal/mol  ([1,5] hydrogen shift)
2. [BH3-]O[N+]1=CC(CO)O1; barrier 44 ± 1 kcal/mol  (ring closure (ring of 4))
3. [BH3-]O[N+](=O)CC1CO1; barrier 71 ± 1 kcal/mol
4. [BH3-]O[N+](O)=C=CCO; barrier 73 ± 1 kcal/mol  ([1,3] hydrogen shift)
**C=C1[C@H](C)[C@@H](NC)[C@]1([SiH3])[SiH2]C**
1. C#C[C@H](C)[C@@H](NC)[C@H]([SiH3])[SiH2]C; barrier 108 ± 1 kcal/mol
2. CCC1C([SiH2]C)=C([SiH3])CN1C; barrier 160 ± 1 kcal/mol
**C=C1OCCSC1=C=CC**
1. C/C=C1/CC2=C1SCCO2; barrier 30 ± 1 kcal/mol  (ring closure (ring of 4))
2. C=COC(=C)C(=S)/C=C/C; barrier 55 ± 1 kcal/mol
3. C=CSC(=C=CC)C(C)=O; barrier 57 ± 1 kcal/mol
4. C=CC#CC(=C)OCCS; barrier 63 ± 2 kcal/mol
5. C=C/C=C1\SCCOC1=C; barrier 68 ± 1 kcal/mol  ([1,3] hydrogen shift)
**CSC(F)/C(N)=C(\C)Cl**
1. C=S.CC(Cl)/C(N)=C/F; barrier 45 ± 1 kcal/mol
2. C=S.CC(Cl)/C(N)=C\F; barrier 48 ± 1 kcal/mol
3. CS/C=C(/N)C(C)(F)Cl; barrier 64 ± 1 kcal/mol  ([1,3] shift of a group)
4. C=C=C(N)C(F)SC.Cl; barrier 68 ± 1 kcal/mol  (loss of hydrogen chloride)
5. C/C(Cl)=C(/N)C=S.CF; barrier 88 ± 1 kcal/mol  (loss of fluoromethane)
**C=CCC(C)(C)N=O**
1. C=CCON=C(C)C; barrier 41 ± 1 kcal/mol  ([3,3] sigmatropic shift)
2. C=C(C)N=O.C=CC; barrier 55 ± 1 kcal/mol  (loss of propene)
**C#C[C@](C)(O)[C@@](C)(O)OC**
1. C#CC(C)(O)C(C)=O.CO; barrier 46 ± 1 kcal/mol  (loss of methanol)
2. C#CC(C)=O.COC(C)O; barrier 99 ± 1 kcal/mol
**CN1CC(Cl)CC1(O)O**
1. CNCC(Cl)CC(=O)O; barrier 30 ± 1 kcal/mol
2. CN1CC(Cl)CC1=O.O; barrier 32 ± 1 kcal/mol  (loss of water)
3. CC(Cl)CN(C)C(=O)O; barrier 79 ± 1 kcal/mol
**C=CC(=C)N(C)OCOC**
1. C=C/C(C)=N/C.COC=O; barrier 32 ± 1 kcal/mol
2. COCON(C)C1=CCC1; barrier 43 ± 1 kcal/mol  (ring closure (ring of 4))
3. C=C1[C@H](C)[C@@H](OC)ON1C; barrier 65 ± 2 kcal/mol
4. C.C=CC(=C)N(C)OC=O; barrier 92 ± 2 kcal/mol  (loss of methane)